Calculated reaction energies (gas phase, no zero-point energy; reactants and products apart; closed-shell steps only)

reactant: C[SiH](S)C(=N)N=O
product: C[SiH]([S-])C(N)=[N+]=O
reaction energy: 12.6 ± 2.1 kcal/mol

reactant: C[SiH](S)C(=N)N=O
product: C[SiH](S)C#N.N=O
reaction energy: 1.5 ± 2.1 kcal/mol

reactant: C[SiH](S)C(=N)N=O
product: C[SiH](S)ON=C=N
reaction energy: -31.0 ± 2.1 kcal/mol


reactant: ClC(Cl)=C1CS1.OC/C=C\CF
product: OC[C@H](/C=C\F)C(Cl)(Cl)[C@@H]1CS1
reaction energy: -35.4 ± 0.8 kcal/mol

reactant: ClC(Cl)=C1CS1.OC/C=C\CF
product: FC/C=C\COC(Cl)(Cl)C1CS1
reaction energy: -29.8 ± 0.9 kcal/mol


reactant: CC1=NN/C(=C(\C)O)C1
product: CC([O-])=C=[NH+]N=C(C)C
reaction energy: 36.6 ± 0.6 kcal/mol

reactant: CC1=NN/C(=C(\C)O)C1
product: C/C([O-])=C1/CC(C)N=[NH+]1
reaction energy: 7.0 ± 0.6 kcal/mol

reactant: CC1=NN/C(=C(\C)O)C1
product: C.CC1=NNC(=C=O)C1
reaction energy: 25.2 ± 0.6 kcal/mol


reactant: CC1=CCN=CC[SiH2]1
product: C[C@]12CC=N[C@H]1C[SiH2]2
reaction energy: -0.5 ± 0.6 kcal/mol

reactant: CC1=CCN=CC[SiH2]1
product: C=C1[SiH2]CCN2CC12
reaction energy: 19.1 ± 0.6 kcal/mol

reactant: CC1=CCN=CC[SiH2]1
product: C=C/N=C/C=C(/C)[SiH3]
reaction energy: 18.4 ± 0.6 kcal/mol

reactant: CC1=CCN=CC[SiH2]1
product: CC1=CCN[C]C[SiH2]1
reaction energy: 32.6 ± 0.6 kcal/mol


reactant: C[C@H](Br)[C@H](N)C=N
product: Br.C/C=C(\N)C=N
reaction energy: 14.4 ± 0.5 kcal/mol

reactant: C[C@H](Br)[C@H](N)C=N
product: C=CBr.N/C=C/N
reaction energy: 33.0 ± 0.5 kcal/mol

reactant: C[C@H](Br)[C@H](N)C=N
product: C[C@H](Br)[C@@H]1N[C@H]1N
reaction energy: 12.2 ± 0.5 kcal/mol

reactant: C[C@H](Br)[C@H](N)C=N
product: CC(Br)/C(N)=C\N
reaction energy: 0.6 ± 0.5 kcal/mol

reactant: C[C@H](Br)[C@H](N)C=N
product: C#N.CC(Br)CN
reaction energy: 9.8 ± 0.5 kcal/mol


reactant: C/N=C(C)/C(CN)=N/C
product: C=N/C(CN)=C(\C)NC
reaction energy: 4.4 ± 0.6 kcal/mol

reactant: C/N=C(C)/C(CN)=N/C
product: C/N=C(\C)C1(NC)CN1
reaction energy: 14.5 ± 0.6 kcal/mol


reactant: CC1(C)OCOC1O
product: CC(C)(C=O)OCO
reaction energy: 7.5 ± 0.3 kcal/mol

reactant: CC1(C)OCOC1O
product: C=C(C)C(O)OCO
reaction energy: 11.6 ± 0.4 kcal/mol

reactant: CC1(C)OCOC1O
product: O=CO.[CH2-][O+]=C(C)C
reaction energy: 61.5 ± 0.3 kcal/mol

reactant: CC1(C)OCOC1O
product: CC(C)(CO)OC=O
reaction energy: -8.5 ± 0.3 kcal/mol

reactant: CC1(C)OCOC1O
product: CC(C)=C(O)OCO
reaction energy: 11.0 ± 0.3 kcal/mol

reactant: CC1(C)OCOC1O
product: CC(C)OCOC=O
reaction energy: -2.1 ± 0.3 kcal/mol


reactant: C/C=C(CC)\C(C)=C/N
product: CCC(CC)=C(C)C=N
reaction energy: 0.3 ± 0.6 kcal/mol

reactant: C/C=C(CC)\C(C)=C/N
product: C=C/C(CC)=C(/C)CN
reaction energy: 7.7 ± 0.6 kcal/mol

reactant: C/C=C(CC)\C(C)=C/N
product: CC.CC=C=C(C)C=N
reaction energy: 31.3 ± 0.6 kcal/mol